Partners for O=C(F)CB(O)O: lowest calculated barriers found (electronic energies, gas phase; reactants and products apart; closed-shell steps only; machine-learned potential, ±0.6 kcal/mol)

| partner | products | barrier (kcal/mol) | reaction energy (kcal/mol) |
|---|---|---|---|
| ethanol | CC(=O)F.CCOB(O)O | 31.3 | -25.9 |
| ammonia | NC(O)(F)CB(O)O | 31.9 | -7.2 |
| trimethylamine | C[N+](C)(C)C(=O)C=[B-](O)O.F | 25.1 | 15.3 |
| hydrogen sulfide | F.O=C(S)CB(O)O | 36.7 | -0.3 |
| hydroxylamine | F.NOC(=O)CB(O)O | 29.3 | -7.7 |
| silane | F[SiH3].O=CCB(O)O | 40.9 | -33.2 |
| methylborane | CBF.O=CCB(O)O | 12.9 | -39.5 |
| 2-methoxybutadiene | COC1=CCOC(F)(CB(O)O)C1 | 35.0 | -14.8 |
| methyl vinyl ether | C=CCB(O)O.COC(=O)F | 112.2 | -8.1 |